Computed activation energies (electronic energies, gas phase; relative to separate molecules; closed-shell steps only)

Start: C=C=C(Cl)C(N)C(C)(C)F
  CC#CCl.CC(C)(F)C=N   Ea = 236 ± 3 kJ/mol
  C=C=C(Cl)C(N)=C(C)C.F   Ea = 244 ± 3 kJ/mol  (loss of hydrogen fluoride)
  C=C=CCl.CC(C)(F)C=N   Ea = 418 ± 3 kJ/mol
  CC(C)(F)C1NCC=C1Cl   Ea = 460 ± 3 kJ/mol

---

Start: C[C@@H]1OCO[C@H]2[C@H](P)[C@H]21
  C[C@@H]1OCOC[C@H]1C=P   Ea = 244 ± 3 kJ/mol
  CC1OCOC/C1=C/P   Ea = 269 ± 3 kJ/mol
  C=C[C@@H]1[C@@H](P)[C@@H]1OCO   Ea = 281 ± 3 kJ/mol
  C[C@H]1C[C@H](C=P)OCO1   Ea = 282 ± 3 kJ/mol
  C[C@H](OCO)[C@H]1C=C1P   Ea = 321 ± 3 kJ/mol

---

Start: N#C[C@@H]1S[C@H]1F.O=NS
  N=C(ON=S)[C@@H]1S[C@H]1F   Ea = 117 ± 3 kJ/mol  (addition)
  N#C[C@]1(N=O)S[C@H]1F.S   Ea = 183 ± 3 kJ/mol

---

Start: C=CCC(=O)C(O)c1ccco1
  C[C@@H]1CC(=O)[C@@H](c2ccco2)O1   Ea = 235 ± 2 kJ/mol
  O=C1CCCOC1c1ccco1   Ea = 297 ± 2 kJ/mol
  C=CC/C(O)=C(\O)c1ccco1   Ea = 300 ± 2 kJ/mol  ([1,3] hydrogen shift)
  C/C=C/C(=O)C(O)c1ccco1   Ea = 348 ± 2 kJ/mol  ([1,3] hydrogen shift)
  C=CCC(=O)C=O.c1ccoc1   Ea = 352 ± 2 kJ/mol

---

Start: O=CCC(=O)CO
  O=C1COC(O)C1   Ea = 161 ± 1 kJ/mol
  C=C(O)CO.[C-]#[O+]   Ea = 185 ± 1 kJ/mol  (loss of carbon monoxide)
  O=CCC1(O)CO1   Ea = 240 ± 1 kJ/mol
  O=C/C=C(/O)CO   Ea = 242 ± 1 kJ/mol  ([1,3] hydrogen shift)
  O=C(/C=C/O)CO   Ea = 253 ± 1 kJ/mol  ([1,3] hydrogen shift)
  O=C/C=C(\O)CO   Ea = 255 ± 1 kJ/mol  ([1,3] hydrogen shift)
  O/C=C1/CC(O)O1   Ea = 255 ± 1 kJ/mol
  O=C(/C=C\O)CO   Ea = 256 ± 1 kJ/mol  ([1,3] hydrogen shift)
  C=CO.O=C=CO   Ea = 260 ± 1 kJ/mol
  O/C=C1\CC(O)O1   Ea = 276 ± 1 kJ/mol
  O=CC/C(O)=C\O   Ea = 297 ± 1 kJ/mol  ([1,3] hydrogen shift)
  C=O.CC=O.[C-]#[O+]   Ea = 301 ± 1 kJ/mol
  C=O.O=CCC=O   Ea = 430 ± 8 kJ/mol  (loss of formaldehyde)

---

Start: COCC(=O)C(O)CN
  COC[C@@]1(O)O[C@@H]1CN   Ea = 225 ± 3 kJ/mol
  C=C(O)C(=O)COC.N   Ea = 251 ± 3 kJ/mol  (loss of ammonia)
  C=C(O)C(O)CN.C=O   Ea = 261 ± 3 kJ/mol  (loss of formaldehyde)
  COC/C(O)=C(\O)CN   Ea = 304 ± 3 kJ/mol  ([1,3] hydrogen shift)
  CN.COCC(=O)C=O   Ea = 423 ± 3 kJ/mol  (loss of methylamine)

---

Start: CO[C@@](N)(CN)[C@H]1COCS1
  CO.N=C(CN)C1COCS1   Ea = 220 ± 3 kJ/mol  (loss of methanol)

---

Start: CS(=O)(=O)C(O)C(=O)Cc1ccc(N)cc1
  C=S(=O)(O)C(O)C(=O)Cc1ccc(N)cc1   Ea = 269 ± 5 kJ/mol  ([1,3] hydrogen shift)

---

Start: COc1ccc(C(O)C(C)=O)cc1
  COc1ccc([C@@H]2O[C@@]2(C)O)cc1   Ea = 224 ± 2 kJ/mol
  CC(=O)C=O.COc1ccccc1   Ea = 383 ± 2 kJ/mol
  COC1=C=CC(C(O)C(C)=O)=CC1   Ea = 451 ± 2 kJ/mol
  C=O.CC(=O)C(O)c1ccccc1   Ea = 452 ± 2 kJ/mol  (loss of formaldehyde)

---

Start: C=C1C(=N)C1(C)C=O
  C=C(C#[NH+])/C(C)=C/[O-]   Ea = 81 ± 2 kJ/mol  (ring opening)
  C=CC(=N)C(=C)C=O   Ea = 197 ± 9 kJ/mol
  C#CC(=N)/C(C)=C/O   Ea = 219 ± 2 kJ/mol

---

Start: C=C=C(C)/C(N)=C/C=N
  C=C=C(C)C(=N)/C=C\N   Ea = 159 ± 3 kJ/mol  ([1,5] hydrogen shift)
  C=C1C(C)=C(N)C1C=N   Ea = 169 ± 3 kJ/mol  (ring closure (ring of 4))
  C=C=C(C)C(=N)CC=N   Ea = 292 ± 3 kJ/mol  ([1,3] hydrogen shift)
  CC#CC.N=C=CC=N   Ea = 293 ± 3 kJ/mol

---

Start: CC1=C(Cl)CCC1=O
  CC1=C(Cl)CC=C1O   Ea = 318 ± 2 kJ/mol  ([1,3] hydrogen shift)
  C/C=C(\Cl)CC=C=O   Ea = 347 ± 2 kJ/mol
  C/C=C(/Cl)C(C)=C=O   Ea = 419 ± 3 kJ/mol
  CC1=C(O)CC=C1Cl   Ea = 425 ± 2 kJ/mol  ([1,5] hydrogen shift)